Calculated reaction energies (gas phase, no zero-point energy; products apart; machine-learned potential, ±0.05 eV)

reactant: O[P:2](O)(OCC(c1ccc(F)cc1)[OH:1])=[O:3]
product: O[P:2]1(O)([OH:3])OCC(c2ccc(F)cc2)[O:1]1
bonds: broken O1–H4; formed O1–P2, O3–H4
reaction energy: 0.39 eV

reactant: OP(O)([O:3][CH2:2][CH:1](O)c1ccc(F)cc1)=[O:4]
product: OP(O)(=[O:3])[OH:4].O[C:1](c1ccc(F)cc1)=[CH2:2]
bonds: broken C1–H5, C2–O3; formed O4–H5
reaction energy: 0.52 eV